Calculated relative energies of isomers, kJ/mol (electronic energies, gas phase; best shapes found; ±3 kJ/mol)

isomer,energy
OB1O[C@@H]2CC[C@H]1[C@H](Cl)C2,0
OB1O[C@@H]2CCC[C@H]1[C@@H]2Cl,2
OB(O)[C@H]1CCC=C[C@H]1Cl,8
C=C[C@@H](Cl)[C@H](C=C)B(O)O,108

---

isomer,energy
N=N/N=C/C(CN)=N\O,0
N=NNC1ON=C1CN,36
N=N/N=C/C(CN)N=O,83